Lowest calculated barriers found (gas phase, no zero-point energy; products apart)

Start: CC(C)(C)CSC(=O)CC(N)=O

| product | barrier (kcal/mol) | reaction energy (kcal/mol) |
|---|---|---|
| C=C(O)SCC(C)(C)C.N=C=O | 49.1 ± 0.8 | 38.8 ± 0.8 |
| CC(C)(C)CSC(=O)CC(=N)O | 49.5 ± 0.8 | 13.2 ± 0.8 |
| CC(C)(CS)CC(=O)CC(N)=O | 81.4 ± 0.8 | 8.0 ± 0.8 |
| C=C(C)C.CSC(=O)CC(N)=O | 88.9 ± 2.2 | 24.4 ± 0.8 |